Calculated barriers (gas phase, electronic energies; relative to separate molecules; closed-shell steps only)

**C=C(C)C(C)(C=S)C(=N)N**

| product | barrier (kJ/mol) |
|---|---|
| C=C(C)/C(C)=C/S.N#CN | 134 ± 3 |
| C=C1CSCC1(C)C(=N)N | 245 ± 9 |
| C[C@@H]1CNC(=N)[C@]1(C)C=S | 325 ± 9 |
| CC1(C)N=C(N)C1(C)C=S | 349 ± 3 |
| C[C@@H]1CN=C(N)[C@]1(C)C=S | 370 ± 3 |

---

**C#C/C(C)=C(\C)F**

| product | barrier (kJ/mol) |
|---|---|
| C=C=C(C)C(=C)F | 224 ± 2 |
| C#CC(C)=C=C.F | 318 ± 2 |
| C#C[C@@]1(C)C[C@H]1F | 326 ± 9 |

---

**CS[C@@H]1C[C@@H]1F.O=CCP**

| product | barrier (kJ/mol) |
|---|---|
| CS[C@@H]([C@H](C)F)[C@@H](P)C=O | 270 ± 9 |

---

**C=C=C(C(C)CC)N(C)C**

| product | barrier (kJ/mol) |
|---|---|
| C=CCC.CC#CN(C)C | 251 ± 3 |

---

**N#CCc1ccnc(O)c1**

| product | barrier (kJ/mol) |
|---|---|
| N#CCc1cc[nH]c(=O)c1 | 159 ± 3 |
| N#CCC1=CC=NC(=O)C1 | 313 ± 3 |
| Oc1cc(C2C=N2)ccn1 | 331 ± 9 |
| N#C/C=C1\C=CNC(O)=C1 | 452 ± 3 |

---

**NC1(Cl)OCCNO1**

| product | barrier (kJ/mol) |
|---|---|
| Cl.N=C1OCCNO1 | 58 ± 2 |
| NC(=O)OCCNCl | 186 ± 9 |
| N=C(Cl)OCCNO | 238 ± 2 |
| N=C(Cl)ONCCO | 273 ± 2 |